Calculated reactions, lowest barriers found (gas phase, no zero-point energy; products apart; closed-shell steps only; from a machine-learned potential, ±0.6 kcal/mol)

Start: C[C@@H](CNN)[C@H](C)F
  C=CC(C)CNN.F   barrier 62.1 kcal/mol   energy change 17.2 kcal/mol  (loss of hydrogen fluoride)
  C[C@@H](C=N)[C@H](C)F.N   barrier 71.7 kcal/mol   energy change -13.3 kcal/mol  (loss of ammonia)